Calculated reactions, lowest barriers found (gas phase, no zero-point energy; reactants and products apart; closed-shell steps only; machine-learned potential, ±0.6 kcal/mol)

product, barrier, reaction energy (kcal/mol)

**C=COC.CC(Br)OC(F)(F)F**
CO[C@H](C)[C@](C)(Br)OC(F)(F)F	68.9	-21.4
CO[C@H](C)[C@@](C)(Br)OC(F)(F)F	73.6	-20.2
COCCC(C)(Br)OC(F)(F)F	86.2	-20.0
**BrCCOc1ccccc1**
C=CBr.O=C1C=CC=CC1	61.7	35.9
O=CCBr.c1ccccc1	103.6	9.9
**C=COC#CC(=O)Cl**
C=COC(Cl)=C=C=O	32.5	-10.1
C=COC1=C(Cl)C1=O	34.2	5.5
C#C.O=C=CC(=O)Cl	40.3	-8.0
ClC1=C=C2OC2CO1	59.2	48.6
**C/C(Cl)=C(C=O)/C=C\O**
C/C(Cl)=C1/[C@H](C=O)[C@@H]1O	32.3	25.0
CC(Cl)/C(C=O)=C\C=O	37.9	1.6
CC(Cl)/C(C=O)=C/C=O	65.5	1.5
C=O.CC(Cl)=C=CC=O	78.5	42.7